[4+2] cycloaddition, calculated barrier and reaction energy (gas phase, no zero-point energy; relative to separate molecules)

barrier, reaction energy in kJ/mol
C=C=C1C=CN1.CC/C(F)=N\C → C=C1C2=C[C@@H](N2)N(C)[C@@]1(F)CC: 161 ± 4, 35 ± 4
C=C1OS1.CCC(=S)N=S → CCC1=NSC2(CS1)OS2: 16 ± 9, -290 ± 9
C=C(F)C1=CC1.CC1=NOC1O → C[C@@]12CC(F)=C3C[C@@H]3N1O[C@@H]2O: 75 ± 4, -150 ± 4
CN1OC1C=N.O=C=C=C=CS → CN1O[C@@H]1[C@H]1N[C@H](S)C#CC1=O: 109 ± 4, -19 ± 4
C=C(F)c1ccno1.C=NC#CCl → FC1=C2ON=CC2CN(C#CCl)C1: 131 ± 4, -37 ± 4
C#CC(=S)CO.C=C=C → C=C1CC=C=C(CO)S1: 96 ± 3, -146 ± 3
C=C1OS1.CCC(=S)N=S → CCC1=NSCC2(OS2)S1: 0 ± 9, -285 ± 9
C=C/C=C(\N)Cl.OCC1=CC1 → N[C@@]1(Cl)C=CC[C@]2(CO)C[C@@H]21: 65 ± 3, -304 ± 3
C#CC(=S)CO.C=C=C → C=C1C=C=C(CO)SC1: 93 ± 3, -147 ± 3
C=C(F)C1=CC1.CC1=NOC1O → C[C@@]12CC(F)=C3C[C@@H]3N1O[C@H]2O: 89 ± 4, -146 ± 4
C=C(F)c1ccno1.C=NC#CCl → C=NC1=C(Cl)N2C=CC1(C(=C)F)O2: 154 ± 4, -2 ± 4
BrC1=COC=C1.C#CC(C)N1OS1 → C[C@@H](C1=C[C@@H]2C=C(Br)[C@H]1O2)N1OS1: 101 ± 4, -76 ± 4